Calculated relative energies of isomers, kcal/mol (gas phase, electronic energies; best shapes found; from a machine-learned potential, ±0.6 kcal/mol)

N#C/C=C/C=N  0.0
N#CC1C=CN1  23.2
N=C=CC=C=N  33.3
N=C=CC1C=N1  51.1

C[C@@H]1C=C[C@H](F)NC1  0.0
CC(C=N)C/C=C/F  18.3
C=CC(F)N/C=C/C  19.3

CC[C@@]1(N)OCC[C@@H]1[SiH2]O  0.0
CCC(=N)OCCC[SiH2]O  7.5
CC/C(N)=C(/CCO)[SiH2]O  9.8
CCC(=N)C(CCO)[SiH2]O  9.8
C/C=C(/N)C(CCO)[SiH2]O  15.8

N=C/C(CN)=N/N  0.0
N=N/C(=C/N)CN  2.1
NCC1=NNC1N  14.5

C[C@@]1(C=O)[C@@H](N)P1N  0.0
C[C@@]1(C=O)[C@H](N)P1N  1.0
C=C1[C@H](N)PN[C@@H]1O  2.9
C=C(C=O)C(N)PN  7.4

N[SiH2]NC=O  0.0
N=CO[SiH2]N  1.9
N[SiH2]/N=C/O  13.2